Retro-[4+2] cycloaddition, calculated (electronic energies, gas phase; products apart; closed-shell steps only; machine-learned potential)

(reaction energy, barrier; kcal/mol)
O=NC1=COCC(O)N1 → C=CO.N=C(C=O)N=O: +37.5 ± 2.1, 63.2 ± 2.1
N=C1CCC=CC1=O → C=C=N.C=CC=C=O: +56.9 ± 0.6, 84.5 ± 0.6
C[C@]12CC[C@H](C=N1)CC2 → C=C.CC1=NC=CCC1: +38.8 ± 0.7, 58.9 ± 0.6
CCC1=C(F)OCCO1 → C=C.CCC(=O)C(=O)F: -2.3 ± 0.7, 45.2 ± 0.6
CC[C@@]1(C)SCC2=N[C@@]21F → C=C1N=C1F.CCC(C)=S: +34.6 ± 0.8, 55.4 ± 0.8
C[SiH2]C1=C=CNCS1 → C#CC(=S)[SiH2]C.C=N: +22.2 ± 0.6, 35.0 ± 0.6
CC1CSC(O)=NN1C → C/N=N/C(O)=S.C=CC: +37.1 ± 0.6, 54.7 ± 0.7
CC1=C=C(S)C(C)=NC1 → C=C(C)C#CS.CC#N: -2.0 ± 0.6, 36.1 ± 0.6
N[C@@]1(CC(=O)F)CN[C@@H]2C=C21 → C=N.NC(CC(=O)F)=C1C=C1: +23.2 ± 0.8, 38.2 ± 0.8
CC1=C=C(OBr)CNC1 → C=C(C)C#COBr.C=N: +23.5 ± 0.6, 49.9 ± 0.7
CCCCC1=CCCC(S)C1 → C=CC(=C)CCCC.C=CS: +45.2 ± 0.8, 68.2 ± 0.8
BrC1C=CCCO1 → C=C/C=C/Br.C=O: +35.1 ± 0.5, 57.9 ± 0.5